Calculated barriers (gas phase, no zero-point energy; ±0.5 kcal/mol)

From C#CC(O)(C(=C)C)/C(O)=C/C
→ C=C=C(O)C(=C)C.CC=C=O: Ea = 51.5 kcal/mol
→ C=C(C)C1(/C(O)=C/C)OC1=C: Ea = 78.9 kcal/mol
From CC1(F)NCC(=O)O1
→ CC(=O)NCC(=O)F: Ea = 38.4 kcal/mol
→ CC1=NCC(=O)O1.F: Ea = 39.0 kcal/mol
→ C=C1NCC(=O)O1.F: Ea = 43.6 kcal/mol
→ C=C(F)NCC(=O)O: Ea = 55.1 kcal/mol
From FC1(S)CN1CCl
→ FC(=S)CNCCl: Ea = 34.0 kcal/mol
→ [CH2-]/[N+](CCl)=C(/F)S: Ea = 42.4 kcal/mol
→ F.S=C1CN1CCl: Ea = 46.6 kcal/mol
→ C=NC(F)(S)CCl: Ea = 57.6 kcal/mol
→ F.SC1=CN1CCl: Ea = 58.5 kcal/mol
→ CN(CCl)C(F)=S: Ea = 61.7 kcal/mol
→ FC(S)(Cl)N1CC1: Ea = 82.1 kcal/mol